Substituent effects on [R]C(C=O)=CC=C, computed (gas phase, no zero-point energy; closed-shell steps only; lowest routes found; machine-learned potential)

R = methylthio: C=C/C=C(\C=O)SC → CSC1=CO[C@H]2C[C@@H]12

R,barrier / kcal/mol,reaction energy / kcal/mol
silyl,55.8 ± 2.1,8.0 ± 0.5
ethynyl,56.0 ± 2.0,9.0 ± 0.3
trifluoromethyl,56.1 ± 2.1,7.6 ± 0.7
cyclopropyl,56.2 ± 2.0,10.7 ± 0.4
fluoromethyl,57.1 ± 2.1,9.0 ± 0.6
methylthio,57.4 ± 2.1,9.4 ± 0.6
2-hydroxyethyl,58.3 ± 2.0,12.0 ± 0.4
propargyl,58.4 ± 2.0,12.2 ± 0.4
2-oxopropyl,58.7 ± 2.0,11.9 ± 0.4
oxiranyl,58.7 ± 2.0,12.1 ± 0.4